Calculated reaction energies (gas phase, no zero-point energy; products apart; closed-shell steps only; from a machine-learned potential, ±0.5 kcal/mol)

{
 "reactant": "C=C(C(C)CF)N(C)C",
 "reactions_kcal_mol": [
  {
   "product": "C=C(C)C(=C)N(C)C.F",
   "reaction_energy": 9,
   "type": "loss of hydrogen fluoride"
  },
  {
   "product": "C=C([C-](C)CF)[NH+](C)C",
   "reaction_energy": 54,
   "type": "[1,3] hydrogen shift"
  },
  {
   "product": "CN(C)[C@@H]1C[C@@]1(C)CF",
   "reaction_energy": 7
  },
  {
   "product": "C=C(NC)[C@@H](C)[C@H](C)F",
   "reaction_energy": -13
  },
  {
   "product": "C#CC(C)CF.CNC",
   "reaction_energy": 37,
   "type": "loss of dimethylamine"
  }
 ]
}
{
 "reactant": "CNC(=O)CCN",
 "reactions_kcal_mol": [
  {
   "product": "C/N=C(/O)CCN",
   "reaction_energy": 15,
   "type": "[1,3] hydrogen shift"
  },
  {
   "product": "CN/C(O)=C/CN",
   "reaction_energy": 22
  },
  {
   "product": "C=C(O)NC.C=N",
   "reaction_energy": 48
  },
  {
   "product": "CNC1(O)CCN1",
   "reaction_energy": 30
  },
  {
   "product": "CN/C(O)=C\\CN",
   "reaction_energy": 26,
   "type": "[1,3] hydrogen shift"
  },
  {
   "product": "C=CC(=O)NC.N",
   "reaction_energy": 17,
   "type": "loss of ammonia"
  },
  {
   "product": "C=C.CN=C=O.N",
   "reaction_energy": 37
  },
  {
   "product": "CCN.CN=C=O",
   "reaction_energy": 21
  },
  {
   "product": "C=N.CNC(C)=O",
   "reaction_energy": 24
  }
 ]
}
{
 "reactant": "CC(=S)[C@@]12CO[C]N1[Si@H]2C",
 "reactions_kcal_mol": [
  {
   "product": "C=C(C(C)=S)[SiH](C)N=C=O",
   "reaction_energy": -85
  }
 ]
}
{
 "reactant": "C=COC(=C)/C(C)=C(/C)O",
 "reactions_kcal_mol": [
  {
   "product": "C=CO/C(C)=C(\\C)C(C)=O",
   "reaction_energy": -7,
   "type": "[1,5] hydrogen shift"
  },
  {
   "product": "C=C=C(C)C(C)(O)CC=O",
   "reaction_energy": 3,
   "type": "[3,3] sigmatropic shift"
  },
  {
   "product": "C#C/C(C)=C(/C)O.CC=O",
   "reaction_energy": 19,
   "type": "loss of acetaldehyde"
  },
  {
   "product": "C#C.CC(=O)/C(C)=C(/C)O",
   "reaction_energy": 11,
   "type": "loss of acetylene"
  }
 ]
}
{
 "reactant": "CNC(=O)CBr",
 "reactions_kcal_mol": [
  {
   "product": "C/N=C(/O)CBr",
   "reaction_energy": 16,
   "type": "[1,3] hydrogen shift"
  },
  {
   "product": "CN/C(O)=C\\Br",
   "reaction_energy": 26,
   "type": "[1,3] hydrogen shift"
  },
  {
   "product": "COC(=N)CBr",
   "reaction_energy": 17,
   "type": "[1,3] shift of a group"
  },
  {
   "product": "C[NH2+]/C([O-])=C\\Br",
   "reaction_energy": 42,
   "type": "[1,3] hydrogen shift"
  },
  {
   "product": "CBr.CN=C=O",
   "reaction_energy": 18,
   "type": "loss of bromomethane"
  }
 ]
}
{
 "reactant": "CN(C)CNC(=O)CP(C)(C)=O",
 "reactions_kcal_mol": [
  {
   "product": "CN(C)CN1C(=O)CP1(C)(C)O",
   "reaction_energy": 30
  },
  {
   "product": "C[NH+](C)C/N=C(\\[O-])CP(C)(C)=O",
   "reaction_energy": 17,
   "type": "[1,3] hydrogen shift"
  },
  {
   "product": "CN(C)CN/C(O)=C\\P(C)(C)=O",
   "reaction_energy": 20,
   "type": "[1,3] hydrogen shift"
  },
  {
   "product": "C=P(C)(C)O.CN(C)CN=C=O",
   "reaction_energy": 57
  },
  {
   "product": "C=P(C)(O)CC(=O)NCN(C)C",
   "reaction_energy": 40,
   "type": "[1,3] hydrogen shift"
  },
  {
   "product": "CN(C)CN=C=O.CP(C)(C)=O",
   "reaction_energy": 20
  },
  {
   "product": "CN(C)CN(C)C(=O)CP(C)O",
   "reaction_energy": 30
  }
 ]
}